Calculated reactions (gas phase, no zero-point energy; relative to separate molecules; closed-shell steps only)

reactant: C=CC1CSP1.COC(F)=C=S
product: CO[C@@]1(F)C(=S)C[C@@H]1[C@@H]1CSP1
barrier: 6.2 ± 0.8 kcal/mol


reactant: C#CC(C)(O)C#N
product: C#CC(C)=O.[C-]#[NH+]
barrier: 60.9 ± 0.5 kcal/mol

reactant: C#CC(C)(O)C#N
product: CC(=C=CO)C#N
barrier: 68.3 ± 0.5 kcal/mol

reactant: C#CC(C)(O)C#N
product: C#CC(=C)C#N.O
barrier: 72.3 ± 0.5 kcal/mol

reactant: C#CC(C)(O)C#N
product: C=C1OC1(C)C#N
barrier: 76.5 ± 0.5 kcal/mol


reactant: CC/C=C/C(C)=O.P
product: CCC(P)/C=C(/C)O
barrier: 33.1 ± 0.6 kcal/mol

reactant: CC/C=C/C(C)=O.P
product: CCC(P)CC(C)=O
barrier: 40.8 ± 0.6 kcal/mol

reactant: CC/C=C/C(C)=O.P
product: CCC/C=C(/C)OP
barrier: 41.2 ± 0.6 kcal/mol


reactant: CC(=O)/C=C\C=O.NN
product: CC(O)(/C=C\C=O)NN
barrier: 29.8 ± 0.7 kcal/mol


reactant: CC[C@@H]1CC(=O)[C@H]2C[C@@]2(C)C1
product: CC[C@@H]1C[C@H]2C[C@@]2(C)C1.[C-]#[O+]
barrier: 113.6 ± 2.1 kcal/mol


reactant: C=CC(=O)CCO.C=P(C)(C)C
product: C=CC(=O)CCOP(C)(C)(C)C
barrier: 3.7 ± 0.8 kcal/mol

reactant: C=CC(=O)CCO.C=P(C)(C)C
product: CP1(C)(C)CC2CC2(CCO)O1
barrier: 25.2 ± 0.8 kcal/mol


reactant: CPC(/C=C/Br)CF
product: C=P.FC/C=C/CBr
barrier: 45.4 ± 0.6 kcal/mol

reactant: CPC(/C=C/Br)CF
product: CP1[C@@H](CF)C[C@H]1Br
barrier: 55.7 ± 2.1 kcal/mol

reactant: CPC(/C=C/Br)CF
product: CP1[C@@H](CF)[C@@H]1CBr
barrier: 56.8 ± 0.6 kcal/mol

reactant: CPC(/C=C/Br)CF
product: C=C(/C=C/Br)PC.F
barrier: 61.5 ± 0.6 kcal/mol

reactant: CPC(/C=C/Br)CF
product: Br.C#CC(CF)PC
barrier: 73.7 ± 0.6 kcal/mol


reactant: C=CC(C)(CC#CC)SS
product: CC#CCC1(C)C(C)S1=S
barrier: 20.2 ± 0.7 kcal/mol

reactant: C=CC(C)(CC#CC)SS
product: C=C=CC.C=CC(=C)SS
barrier: 62.8 ± 0.7 kcal/mol


reactant: C[C@@]12COC(=CN1)[C@H]2O
product: C[C@@]12CO[C@]1(C=N)[C@H]2O
barrier: 27.4 ± 0.6 kcal/mol

reactant: C[C@@]12COC(=CN1)[C@H]2O
product: C[C@]12CO[C@@H]3[C@H]1O[C@@H]3N2
barrier: 32.0 ± 0.7 kcal/mol

reactant: C[C@@]12COC(=CN1)[C@H]2O
product: C[C-]1CO/C(=C/O)C=[NH+]1
barrier: 40.8 ± 2.1 kcal/mol


reactant: CC(=O)CCC(O)([SiH3])C#N
product: C[C@@H]1CC[C@](O)(C#N)[SiH2]O1
barrier: 37.1 ± 0.7 kcal/mol

reactant: CC(=O)CCC(O)([SiH3])C#N
product: C[C@@]1(O)CC[C@]([SiH3])(C#N)O1
barrier: 38.0 ± 0.7 kcal/mol

reactant: CC(=O)CCC(O)([SiH3])C#N
product: CC1=CCC(O)([SiH3])C(=N)O1
barrier: 66.0 ± 0.7 kcal/mol

reactant: CC(=O)CCC(O)([SiH3])C#N
product: C=C(O)CCC(O)([SiH3])C#N
barrier: 71.2 ± 0.7 kcal/mol

reactant: CC(=O)CCC(O)([SiH3])C#N
product: C/C(O)=C/CC(O)([SiH3])C#N
barrier: 72.5 ± 0.7 kcal/mol

reactant: CC(=O)CCC(O)([SiH3])C#N
product: CCC(C)=O.N#CC(=O)[SiH3]
barrier: 95.9 ± 0.7 kcal/mol


reactant: CNC([SiH3])/N=C/F
product: C=N.FC/N=C/[SiH3]
barrier: 56.4 ± 0.5 kcal/mol

reactant: CNC([SiH3])/N=C/F
product: CNC([SiH2-])/[NH+]=C/F
barrier: 62.0 ± 0.5 kcal/mol


reactant: CC#C/C=C\C(C)=O.[N-]=[N+]=N
product: CC(=O)/C=C\c1nn[nH]c1C
barrier: 22.4 ± 0.8 kcal/mol

reactant: CC#C/C=C\C(C)=O.[N-]=[N+]=N
product: CC#C/C=C\C1(C)NN=NO1
barrier: 28.8 ± 0.8 kcal/mol

reactant: CC#C/C=C\C(C)=O.[N-]=[N+]=N
product: CC#CC(CC(C)=O)N=[N+]=[N-]
barrier: 29.4 ± 0.8 kcal/mol